Computed activation energies (gas phase, electronic energies; closed-shell steps only; ±0.5 kcal/mol)

reaction, barrier (kcal/mol)
O=[N+]([O-])CBr>>[O-]/[N+](O)=C\Br,62
O=[N+]([O-])CBr>>O=NOCBr,67